Isomers by computed energy, kcal/mol (gas phase, no zero-point energy; best shapes found; ±0.5 kcal/mol)

isomer,energy
O=CC(=O)C(=O)F,0.0
O=C(F)C1=COO1,74.3
O=CC1=C(F)OO1,94.9
O=C=C(C=O)OF,102.4